Calculated reaction energies (electronic energies, gas phase; products apart; ±0.8 kcal/mol)

Nc1ccc(CC(=O)OC(=[O:1])[CH2:2][CH2:3][OH:4])cc1>>Nc1ccc(CC(=O)OC([OH:1])=[CH2:2])cc1.[CH2:3]=[O:4]
broken C2–C3, O4–H5; formed O1–H5
energy change 41.7 kcal/mol

CC1CC(N=[O:1])=C([NH:2]O)O1>>CC1CC(=N/[OH:1])/C(=[N:2]/O)O1
broken N2–H3; formed O1–H3
energy change -17.8 kcal/mol

N#C[CH2:4][C:3](=O)[O:2]C(CC(=O)O)=[O:1]>>N#C[CH:4]=[C:3]=O.O=C(O)CC([OH:1])=[O:2]
broken O2–C3, C4–H5; formed O1–H5
energy change 22.5 kcal/mol

N#CCC([O:3][C:2](=O)[CH2:1]C(=O)O)=[O:4]>>N#CCC(=[O:3])[OH:4].O=C(O)[CH:1]=[C:2]=O
broken C1–H5, C2–O3; formed O4–H5
energy change 19.0 kcal/mol

N#CCC(=O)OC([CH2:1][C:3](=O)[OH:4])=[O:2]>>N#CCC(=O)OC(=[CH2:1])[OH:2].O=[C:3]=[O:4]
broken C1–C3, O4–H5; formed O2–H5
energy change 11.3 kcal/mol

N#CCC(=O)OC(=O)[CH2:1]C(O)=[O:2]>>N#CCC(=O)OC(=O)[CH:1]=C(O)[OH:2]
broken C1–H3; formed O2–H3
energy change 8.6 kcal/mol

N#CCC(=O)OC(=O)[CH2:1][C:2](=O)[OH:3]>>N#CCC(=O)OC(=O)[CH3:1].O=[C:2]=[O:3]
broken C1–C2, O3–H4; formed C1–H4
energy change -9.6 kcal/mol